Computed reactions, easiest found (electronic energies, gas phase; reactants and products apart; from a machine-learned potential, ±0.6 kcal/mol)

{"reactant": "[SiH3][C@@H]1CCN[C@]2([BH2-][NH2+]2)O1", "reactions_kcal_mol": [{"product": "[SiH3][C@@H]1CC[NH2+][C@]2([BH2-]N2)O1", "reaction_energy": 23.9, "barrier": 41.1, "type": "hydrogen shift"}, {"product": "OC([SiH3])CC/[NH+]=C1\\[BH2-]N1", "reaction_energy": 10.2, "barrier": 51.0}, {"product": "[SiH2-][C@@H]1CCN[C@]2([BH2-][NH2+]2)[OH+]1", "reaction_energy": 66.1, "barrier": 66.4, "type": "[1,3] hydrogen shift"}, {"product": "NC/C=C/[SiH3].N[BH2-]C#[O+]", "reaction_energy": 3.7, "barrier": 76.0}, {"product": "OC1(NC/C=C/[SiH3])[BH2-][NH2+]1", "reaction_energy": 4.8, "barrier": 81.5}]}


{"reactant": "C=C(C)NC.CC(Cl)N(N)O", "reactions_kcal_mol": [{"product": "CNC(C)(C)ON(N)C(C)Cl", "reaction_energy": -16.4, "barrier": 29.7, "type": "addition"}]}